Reactions found by calculation (gas phase, electronic energies; products apart; ±0.02 eV)

C[N+](C)=[C:1](C)N[BH3-:2] → CN(C)[CH:1](C)N[BH2:2] ([1,3] hydrogen shift): broken B2-H3; formed C1-H3; barrier 1.12 eV; ΔE = -0.75 eV

CC(=[N+](C)C)[NH:1][BH3-:2] → C/C(N(C)C)=[N:1]\[BH2:2].[H:3][H:4] (loss of hydrogen): broken N1-H3, B2-H4; formed H3-H4; barrier 2.03 eV; ΔE = 0.51 eV